Calculated barriers (electronic energies, gas phase; relative to separate molecules; closed-shell steps only; from a machine-learned potential)

**O=C1CNO1**

| product | barrier (kcal/mol) | kind |
|---|---|---|
| C=N.O=C=O | 32.9 ± 0.5 | retro-[2+2] cycloaddition |
| C=C=O.N=O | 64.1 ± 2.0 | retro-[2+2] cycloaddition |
| O=C=CNO | 83.3 ± 0.3 |  |
| OC12CN1O2 | 92.7 ± 0.5 |  |
| OC1=CNO1 | 93.8 ± 0.4 | [1,3] hydrogen shift |


**BCSCC(C)(O)C(C)=N**

| product | barrier (kcal/mol) | kind |
|---|---|---|
| BCSCC(=O)C(C)=N.C | 90.8 ± 0.7 | loss of methane |
| BCSC.CC(=N)C(C)=O | 91.7 ± 0.7 |  |


**CN=C=CN=O.FC12CCP1C2**

| product | barrier (kcal/mol) | kind |
|---|---|---|
| C/N=C1/C=NOP2CCC1(F)C2 | 30.4 ± 1.0 |  |
| C/N=C(/C=[NH+]/[O-])[C@H]1P2CC[C@@]12F | 31.3 ± 0.8 | addition |


**CC(O)N(CF)N(C)CCl**

| product | barrier (kcal/mol) | kind |
|---|---|---|
| CC=O.CN(CCl)NCF | 49.7 ± 0.7 | loss of acetaldehyde |
| C=CN(CF)N(C)CCl.O | 69.9 ± 0.7 | loss of water |
| C.CN(CCl)N(C=O)CF | 88.7 ± 0.7 | loss of methane |


**C=N[C@H](ON)[C@H](O)C#N**

| product | barrier (kcal/mol) | kind |
|---|---|---|
| NO/C=N/CN=C=CO | 43.8 ± 0.6 | [3,3] sigmatropic shift |
| N#C[C@@H](O)[C@@H]1NCNO1 | 50.5 ± 0.7 |  |
| C/N=C/C(O)C#N.N=O | 50.6 ± 0.6 |  |
| C=NC(C=O)ON.[C-]#[NH+] | 73.8 ± 0.6 |  |


**COC(C)=C=C=C(C)O**

| product | barrier (kcal/mol) | kind |
|---|---|---|
| C=O.CC#C/C=C(\C)O | 47.5 ± 0.4 | loss of formaldehyde |
| COC(C)=C=CC(C)=O | 51.7 ± 0.4 | [1,3] hydrogen shift |
| C=C=C=C=C(C)OC.O | 88.8 ± 0.4 | loss of water |
| C.COC(C)=C=C=C=O | 93.7 ± 0.4 | loss of methane |